Easiest reactions found, calculated (gas phase, no zero-point energy; products apart; ±0.6 kcal/mol)

product, barrier, reaction energy (kcal/mol)

Start: SC1=C(CCl)C=NC1
C=C1C=NCC1=S.Cl	29.4	15.4
SC1C=NC=C1CCl	30.1	4.6
Sc1c[nH]cc1CCl	37.1	-14.1